Easiest reactions found, calculated (electronic energies, gas phase; products apart, ions in contact)

N#CN(N=S)C(O)O
* N#C/N=N/S.O=CO, ΔE = -6 ± 2 kJ/mol, Ea = 73 ± 2 kJ/mol
* N#C/N=N/[S-].OC=[OH+], ΔE = 47 ± 2 kJ/mol, Ea = 73 ± 2 kJ/mol
* N#CS/N=N/C(O)O, ΔE = -43 ± 2 kJ/mol, Ea = 107 ± 2 kJ/mol
* N=C=NN=S.O=CO, ΔE = 48 ± 2 kJ/mol, Ea = 123 ± 2 kJ/mol
* N#C/N=N/SC(O)O, ΔE = -2 ± 2 kJ/mol, Ea = 166 ± 2 kJ/mol
* N#CN(C=O)N=S.O, ΔE = 35 ± 2 kJ/mol, Ea = 203 ± 2 kJ/mol
* N#C/N=C/O.ON=S, ΔE = 82 ± 2 kJ/mol, Ea = 259 ± 3 kJ/mol

CC(C)[CH+]C1CO1
* C=[O+]/C=C\C(C)C, ΔE = -56 ± 1 kJ/mol, Ea = 47 ± 1 kJ/mol
* CC(C)CC1=[O+]C1, ΔE = -48 ± 1 kJ/mol, Ea = 71 ± 1 kJ/mol